Computed reactions, easiest found (electronic energies, gas phase; closed-shell steps only; ±0.016 eV)

**C[C@H]1CC[C@@H](C)C(=O)C1**
→ C=CCCC(C)C(=C)O: activation energy 2.89 eV, reaction energy 1.42 eV
→ C[C@@H]1C=C(O)[C@H](C)CC1: activation energy 3.01 eV, reaction energy 0.43 eV
→ CC1=C(O)CC(C)CC1: activation energy 3.17 eV, reaction energy 0.37 eV
→ C=C(O)C(C)C/C=C/C: activation energy 3.29 eV, reaction energy 1.36 eV
→ C=CC(C)C/C(O)=C/C: activation energy 3.31 eV, reaction energy 1.38 eV
→ C=C(C)CCC(C)C=O: activation energy 3.41 eV, reaction energy 1.08 eV
→ C=CCCC(C)C[C]O: activation energy 4.23 eV, reaction energy 3.49 eV